[1,3] hydrogen shift, calculated barrier and reaction energy (electronic energies, gas phase; closed-shell steps only)

(barrier, reaction energy; kcal/mol)
- CC(=O)OC(=O)CS(C)(=O)=O → CC(=O)OC(=O)C=S(C)(=O)O: 53.8 ± 0.8, 30.6 ± 0.8
- NC/C(N)=C(/N)CNN → NC/C(N)=C(/[NH3+])[CH-]NN: 80.4 ± 0.6, 54.1 ± 0.6
- O=C(C[SiH3])OC(=O)CCF → O=C(CCF)O/C(O)=C/[SiH3]: 67.2 ± 0.7, 14.0 ± 0.7
- PC1=NCC=C1 → P=C1C=CCN1: 44.8 ± 0.4, -2.3 ± 0.4
- CSCC(=O)OC(=O)CC(N)=O → CSCC(=O)OC(=O)/C=C(\N)O: 55.2 ± 0.8, 9.3 ± 0.8
- CC(=O)OC(=O)CC(F)(F)F → C=C(O)OC(=O)CC(F)(F)F: 77.0 ± 0.8, 19.4 ± 0.8
- CS(=O)(=O)CC(=O)OC(=O)CCO → CS(=O)(=O)CC(=O)O/C(O)=C/CO: 83.2 ± 0.9, 16.8 ± 0.9
- C=CC(=C)C=C(O)O → C=CC(=C)CC(=O)O: 52.5 ± 0.3, -21.3 ± 0.3
- CCC(=O)OC(=O)CCCl → C/C=C(/O)OC(=O)CCCl: 76.8 ± 0.7, 16.7 ± 0.7
- N=C(C=S)[C@H]1C[C@H]1Br → N/C(C=S)=C1/CC1Br: 91.1 ± 0.6, 5.2 ± 0.6
- O=CCC(=O)OC(=O)Cc1ccco1 → O=C/C=C(\O)OC(=O)Cc1ccco1: 64.3 ± 0.6, 2.0 ± 0.6
- CC(=O)OC(=O)CCN → C=C(O)OC(=O)CCN: 75.8 ± 0.6, 18.4 ± 0.6
- COCC(=O)OC(=O)CC1CO1 → CO/C=C(/O)OC(=O)CC1CO1: 77.0 ± 0.5, 17.0 ± 0.5
- CC#CCC(=O)OC(C)=O → C=C(O)OC(=O)CC#CC: 76.5 ± 0.4, 20.2 ± 0.4
- C=CCC(=O)OC(=O)CC(C)=O → C=CCC(=O)OC(=O)CC(=C)O: 70.7 ± 0.5, 10.4 ± 0.5